Calculated reaction energies (gas phase, electronic energies; reactants and products apart; closed-shell steps only; from a machine-learned potential, ±0.7 kcal/mol)

Reactant: CC[C@H]1COC[C@@](C)(F)C1
Product: CCC1COC=C(C)C1.F
Reaction energy: 12.8 kcal/mol

Reactant: CC[C@H]1COC[C@@](C)(F)C1
Product: C=C(CC)CC(C)(F)CO
Reaction energy: 11.8 kcal/mol

Reactant: CC[C@H]1COC[C@@](C)(F)C1
Product: CC[C@@H](C)C[C@](C)(F)C=O
Reaction energy: 4.7 kcal/mol

Reactant: CC[C@H]1COC[C@@](C)(F)C1
Product: C/C=C/COCC(C)(C)F
Reaction energy: 20.3 kcal/mol

Reactant: CC[C@H]1COC[C@@](C)(F)C1
Product: C=C(F)COCC(C)CC
Reaction energy: 25.7 kcal/mol

Reactant: CN.O=P(O)(O)OCC(F)(F)F
Product: NCP(O)(O)(O)OCC(F)(F)F
Reaction energy: 17.2 kcal/mol

Reactant: CN.O=P(O)(O)OCC(F)(F)F
Product: COP(=O)(O)OCC(F)(F)F.N
Reaction energy: 0.1 kcal/mol

Reactant: C=C/C(Br)=N/O.C=C/C=C1/CN1
Product: O/N=C(\Br)[C@H]1CC=C[C@@]2(CN2)C1
Reaction energy: -54.5 kcal/mol

Reactant: C=C/C(Br)=N/O.C=C/C=C1/CN1
Product: C=C[C@H](C1=NC1)[C@@H](C)/C(Br)=N/O
Reaction energy: -24.1 kcal/mol